Computed reactions, easiest found (gas phase, no zero-point energy; ±0.6 kcal/mol)

reaction, reaction energy, barrier (kcal/mol)
C[N+](C)=C1CC1CN -> CN(C)C1=CC1C[NH3+] | 19.4 | 20.8
C[N+](C)=C1CC1CN -> C=C(CC=[NH2+])N(C)C | -12.9 | 33.3
C[N+](C)=C1CC1CN -> CN(C)C1=C(C[NH3+])C1 | 22.7 | 46.1